Computed reactant, transition state and product (electronic energies, gas phase; machine-learned potential, ±0.02 eV)

CC1CC(N)=CC=N1 → C=C(N)/C=C\N=C\C (ring opening)

Reactant (Å):
C -2.0 0.9 -1.3
C -0.6 0.4 -0.9
C -0.6 -0.4 0.4
C 0.8 -0.7 0.9
N 0.9 -1.8 1.7
C 1.8 0.1 0.5
C 1.5 1.3 -0.3
N 0.4 1.5 -0.9
H -2.7 0.0 -1.4
H -2.3 1.6 -0.5
H -1.9 1.4 -2.2
H -0.2 -0.3 -1.7
H -1.1 0.2 1.2
H -1.2 -1.3 0.4
H 1.8 -2.1 1.9
H 0.2 -2.5 1.7
H 2.8 -0.1 0.8
H 2.2 2.1 -0.3

Transition state (Å), 1.83 eV above it:
C -2.0 1.3 -1.0
C -0.6 0.7 -1.1
C -0.6 -1.2 0.2
C 0.7 -1.0 0.8
N 0.7 -1.2 2.2
C 1.8 -0.3 0.2
C 1.6 0.9 -0.5
N 0.4 1.4 -0.8
H -2.7 0.5 -1.0
H -2.1 1.8 -0.1
H -2.1 2.0 -1.8
H -0.5 -0.0 -1.9
H -1.4 -1.4 0.8
H -0.5 -1.6 -0.8
H 1.6 -1.0 2.6
H 0.3 -2.0 2.5
H 2.7 -0.4 0.7
H 2.5 1.5 -0.7

Product (Å), at 1.17 eV:
C -2.0 1.8 -1.2
C -0.6 1.1 -1.1
C -0.3 -1.9 0.2
C 0.6 -1.2 0.9
N 0.7 -1.3 2.3
C 1.6 -0.4 0.3
C 1.5 0.8 -0.3
N 0.3 1.5 -0.4
H -2.8 1.2 -0.9
H -1.9 2.7 -0.6
H -2.2 2.1 -2.3
H -0.5 0.2 -1.7
H -1.1 -2.5 0.7
H -0.4 -1.8 -0.9
H 1.6 -1.0 2.7
H 0.3 -2.1 2.7
H 2.7 -0.7 0.4
H 2.4 1.4 -0.6

Bond lengths, start to saddle to product (Å; atoms in order): C2–C3 1.52, 2.25, 3.29